Calculated reactions, lowest barriers found (electronic energies, gas phase; products apart; closed-shell steps only; from a machine-learned potential)

{"reactant": "N#CCCC#COC(F)(F)F", "reactions_ev": [{"product": "C=C=NC(=C=C)OC(F)(F)F", "barrier": 2.0, "reaction_energy": 0.87, "error": 0.03, "type": "[3,3] sigmatropic shift"}, {"product": "N#CCCC(=C=O)C(F)(F)F", "barrier": 3.49, "reaction_energy": -1.51, "error": 0.03, "type": "[1,3] shift of a group"}, {"product": "N#CCCC#CF.O=C(F)F", "barrier": 3.7, "reaction_energy": 0.63, "error": 0.04}, {"product": "FC(F)(F)OC1=N[C]CC=C1", "barrier": 3.78, "reaction_energy": 1.15, "error": 0.09}, {"product": "FC(F)(F)OC1=CCC=C=N1", "barrier": 3.96, "reaction_energy": 0.76, "error": 0.09}, {"product": "N=C=CCC#COC(F)(F)F", "barrier": 4.09, "reaction_energy": 1.18, "error": 0.03}]}
{"reactant": "OCCC#CCc1ccco1", "reactions_ev": [{"product": "C=C=CCc1ccco1.C=O", "barrier": 2.13, "reaction_energy": 0.93, "error": 0.02, "type": "loss of formaldehyde"}, {"product": "OCCC#C[C@@H]1[C@H]2C=CO[C@@H]12", "barrier": 3.19, "reaction_energy": 1.11, "error": 0.09}, {"product": "C(/Cc1ccco1)=C1/CCO1", "barrier": 3.55, "reaction_energy": -0.23, "error": 0.02}, {"product": "C=C1C=CC(C#CCCO)O1", "barrier": 3.74, "reaction_energy": 0.69, "error": 0.02, "type": "[1,5] shift of a group"}, {"product": "O/C=C\\C=C=CC#CCCO", "barrier": 3.76, "reaction_energy": 1.56, "error": 0.02}]}
{"reactant": "C=C(C)C(=O)OC(C)(Cl)CC", "reactions_ev": [{"product": "C=C(C)C(=O)O.C=C(Cl)CC", "barrier": 2.14, "reaction_energy": 0.68, "error": 0.03}, {"product": "C/C=C(/C)Cl.C=C(C)C(=O)O", "barrier": 2.17, "reaction_energy": 0.57, "error": 0.03}, {"product": "C/C=C(\\C)Cl.C=C(C)C(=O)O", "barrier": 2.19, "reaction_energy": 0.63, "error": 0.03}, {"product": "CCC(C)(Cl)OC(O)=C1CC1", "barrier": 3.62, "reaction_energy": 1.9, "error": 0.03}]}
{"reactant": "CNN(CO)C(C)(F)F", "reactions_ev": [{"product": "C=O.CNNC(C)(F)F", "barrier": 2.19, "reaction_energy": 0.89, "error": 0.03, "type": "loss of formaldehyde"}]}